Calculated reaction path (electronic energies, gas phase; ±0.6 kcal/mol)

C/C=C(/CCC)[SiH2]C → C=C.C=C(CC)[SiH2]C (loss of ethylene)

Start (Å)
C 1.0 -0.1 -2.4
C 1.1 -0.3 -0.9
C 0.3 0.2 0.0
C 0.6 -0.1 1.5
C -0.4 -1.1 2.1
C -0.3 -2.5 1.4
Si -1.1 1.3 -0.4
C -0.6 2.9 -1.0
H 0.1 0.4 -2.7
H 1.8 0.4 -2.8
H 1.0 -1.1 -2.9
H 2.0 -0.9 -0.6
H 0.6 0.8 2.1
H 1.6 -0.6 1.6
H -1.4 -0.7 2.0
H -0.2 -1.2 3.1
H -1.1 -3.2 1.9
H -0.6 -2.5 0.4
H 0.7 -2.9 1.5
H -1.9 1.4 0.9
H -2.0 0.6 -1.4
H 0.1 3.4 -0.3
H -1.4 3.6 -1.2
H -0.0 2.8 -1.9

Saddle point (Å), 59.5 kcal/mol above the start
C 0.7 -0.6 -2.1
C 0.9 -0.6 -0.6
C 0.4 0.4 0.2
C 0.7 0.2 1.6
C -0.4 -1.4 2.1
C -0.3 -2.4 1.0
Si -1.0 1.5 -0.2
C -0.4 3.0 -1.1
H -0.4 -0.4 -2.3
H 1.3 0.1 -2.6
H 0.9 -1.6 -2.6
H 1.9 -1.0 -0.4
H 0.3 0.9 2.3
H 1.6 -0.3 1.9
H -1.4 -0.9 2.2
H 0.2 -1.6 3.0
H -1.2 -2.6 0.5
H 0.3 -1.6 -0.1
H 0.4 -3.2 1.1
H -1.7 1.9 1.1
H -2.0 0.8 -1.0
H 0.3 3.6 -0.5
H -1.3 3.7 -1.4
H 0.1 2.7 -2.1

Product (Å), 25.4 kcal/mol from the start
C 1.4 -0.2 -2.0
C 1.3 -0.6 -0.6
C 0.7 0.4 0.4
C 1.4 0.8 1.5
C -1.5 -1.9 1.9
C -1.6 -3.0 1.2
Si -0.9 1.3 -0.0
C -0.7 2.8 -1.2
H 0.5 0.1 -2.5
H 2.1 0.7 -2.0
H 1.9 -0.9 -2.6
H 2.2 -1.0 -0.2
H 1.0 1.5 2.2
H 2.4 0.3 1.7
H -2.2 -1.1 1.9
H -0.6 -1.7 2.6
H -2.4 -3.1 0.5
H 0.5 -1.5 -0.6
H -0.8 -3.7 1.2
H -1.4 1.8 1.3
H -1.8 0.3 -0.6
H 0.1 3.5 -0.8
H -1.6 3.3 -1.3
H -0.3 2.4 -2.1

Bond lengths, start to saddle to product (Å; atoms in order): C4–C5 1.53, 2.02, 3.91; C6–H18 1.09, 1.51, 3.14; C2–H18 3.02, 1.27, 1.09